Calculated reactions, lowest barriers found (gas phase, no zero-point energy; reactants and products apart; closed-shell steps only)

product, barrier, reaction energy (kJ/mol)

C/N=N\C(=N)COC
C=N/N=C(\N)COC	197 ± 2	-97 ± 2  ([1,5] hydrogen shift)
CN=N.COCC#N	201 ± 2	7 ± 2
C=[N+]=[N-].COCC=N	209 ± 3	57 ± 2
C/N=N\C(N)=C/OC	267 ± 2	20 ± 2  ([1,3] hydrogen shift)
CN/N=C1/NC1OC	271 ± 9	77 ± 2

CC(C)C1CC12OC(=O)O2
CC(C)C1CC1=O.O=C=O	143 ± 2	-29 ± 2  (retro-[2+2] cycloaddition)

C=C(C)ONC.CC1=C(N)P1
CNOC(C)(C)C1(C)PC1=N	144 ± 3	-118 ± 3  (addition)

CNC(C)C(O)=C=CO
CNC(C)C(=O)/C=C\O	170 ± 3	-156 ± 3  ([1,3] hydrogen shift)
CNC(C)C#CC=O.O	189 ± 3	39 ± 3  (loss of water)
C#CC(=O)C(C)NC.O	190 ± 3	23 ± 3  (loss of water)
C=CNC.OC#CCO	283 ± 3	149 ± 3
CNC(C)=C=C=CO.O	347 ± 3	75 ± 3  (loss of water)
CCNC.O=C=C=CO	403 ± 3	37 ± 3

C=C=NCC
C=C.CC#N	161 ± 2	-28 ± 1  (loss of ethylene)
CCCC#N	234 ± 9	-135 ± 1  ([1,3] shift of a group)
CC#[N+][CH-]C	270 ± 1	79 ± 1  ([1,4] hydrogen shift)
C=C/N=C/C	301 ± 2	-42 ± 2  ([1,3] hydrogen shift)
C#C/N=C/C.[H][H]	340 ± 1	180 ± 2  (loss of hydrogen)

CN1C(=S)OC2CN21
Cc1nn(C)c(=S)o1	177 ± 9	-182 ± 2
C/N=C(\S)OC1C=N1	272 ± 3	44 ± 2
C1=NC1.CN1SC1=O	282 ± 2	173 ± 2
C[NH+]1C(=S)OC2[CH-]N21	299 ± 2	283 ± 2  (hydrogen shift)
C=NC(=S)OC1CN1	337 ± 3	-1 ± 2

CCC1(CON)CCC=N1
CC[C@@]12CC[C@@H](NOC1)N2	230 ± 3	-36 ± 3
C=C.NOCC1=NCCC1	256 ± 3	109 ± 3  (loss of ethylene)

CN=C1CC1.OC1(F)CPC1
CN=C1CC1.F.O=C1CPC1	65 ± 3	30 ± 3  (loss of hydrogen fluoride)